Isomers by computed energy, eV (electronic energies, gas phase; best shapes found)

CC[C@@H](O)[C@](C)(S)N=O  0.00
CC[C@@H](O)[C@]1(C)SN1O  0.13 ± 0.03
CC[C@@H](O)[C@](C)([S-])[NH+]=O  0.38 ± 0.03

O=S1(=O)CCC=C1c1ccccc1  0.00
O=S1(O)=C(c2ccccc2)C=CC1  1.89 ± 0.04
O=S1(O)=CCC=C1c1ccccc1  1.91 ± 0.04

C=C(C)/C(O)=C\C(=O)F  0.00
C=C1C(O)=CC1(F)OC  1.77 ± 0.03
C=C=C(O)/C=C(/F)OC  2.28 ± 0.03

C=C1N=C(CO)C=C1F  0.00
N#CCC(F)=C=CCO  0.97 ± 0.03
CC1=NC(C#CF)CO1  1.52 ± 0.03
C=C=NC(C#CF)CO  2.90 ± 0.03
C#CN1/C(=C/F)C1CO  3.41 ± 0.03
CC#[N+][C-](C#CF)CO  3.68 ± 0.03

COCN1C(=N)CCOC1C  0.00
CCOCCC(=N)/N=C/OC  0.32 ± 0.03
COCNC(C)OCCC#N  0.35 ± 0.03
C=CC(=N)N(COC)C(C)O  0.41 ± 0.03
CCOC(C)N(C#N)COC  0.54 ± 0.03
C=COCC/C(N)=N/COC  0.60 ± 0.03
C=COCCC(=N)NCOC  0.66 ± 0.03
C=COC(C)N(C=N)COC  0.89 ± 0.03

CC(Br)(CS)C(=N)N  0.00
CC(Br)C(N)(N)C=S  0.59 ± 0.02
C[C@@]1(Br)[C@H](S)C1(N)N  1.02 ± 0.02

CC(=O)C#CCC(=O)S  0.00
CC(=O)C#CCC(O)=S  0.13 ± 0.03
C=C(O)C#CCC(O)=S  0.56 ± 0.03
CC(=O)C1=C=CC(O)S1  1.63 ± 0.09

CC1(ON)CC(=O)C1  0.00
C[C@]12C[C@](O)(C1)NO2  0.24 ± 0.02
C=C(C)CC(=O)[NH2+][O-]  0.64 ± 0.02

CN(CC(F)F)C(=O)CP(C)C  0.00
CN(C(=O)CP(C)C)C(F)CF  0.40 ± 0.04
CN(CC(F)F)/C(O)=C/P(C)C  0.83 ± 0.04

C[C@@H]1CC[C@@](Cl)(C=O)O1  0.00
O=CC1(Cl)CCCCO1  0.15 ± 0.03
C=CCCC(O)(Cl)C=O  0.52 ± 0.03